[R]CC(=O)C=C with phosphaethene (addition): computed barriers for 5 substituents R (gas phase, electronic energies; relative to separate molecules; lowest routes found; ±0.7 kcal/mol)

R = aminomethyl: C=CC(=O)CCN.C=P → C=C=C(CCN)OPC

R,barrier / kcal/mol,reaction energy / kcal/mol
trifluoromethyl,33.4,-11.1
formyl,34.7,-9.1
aminomethyl,34.8,-7.5
chloromethyl,35.3,-9.9
dimethylamino,35.5,-8.3